Computed reactions, easiest found (electronic energies, gas phase; reactants and products apart; closed-shell steps only)

Reactant: CP(C)C.N#CCB(O)O
Product: C/N=C(/CB(O)O)P(C)C
Reaction energy: 5.2 ± 0.7 kcal/mol
Barrier: 80.6 ± 2.1 kcal/mol

Reactant: CP(C)C.N#CCB(O)O
Product: C.CP(C)C(C#N)B(O)O
Reaction energy: 0.8 ± 0.7 kcal/mol
Barrier: 87.5 ± 0.7 kcal/mol

Reactant: CP(C)C.N#CCB(O)O
Product: CP(C)CC(=N)CB(O)O
Reaction energy: -9.2 ± 0.7 kcal/mol
Barrier: 96.9 ± 0.7 kcal/mol

Reactant: CP(C)C.N#CCB(O)O
Product: CP(C)COB(O)CC#N.[H][H]
Reaction energy: 31.5 ± 0.7 kcal/mol
Barrier: 117.2 ± 0.7 kcal/mol

---

Reactant: CP(C)C.N#CCCO
Product: C.CP(C)OCCC#N
Reaction energy: -10.6 ± 0.6 kcal/mol
Barrier: 73.1 ± 0.6 kcal/mol

---

Reactant: CCCC#N.CP(C)C
Product: C.CC(CC#N)P(C)C
Reaction energy: -1.3 ± 0.6 kcal/mol
Barrier: 108.5 ± 0.6 kcal/mol

Reactant: CCCC#N.CP(C)C
Product: C.CP(C)CCCC#N
Reaction energy: -1.2 ± 0.6 kcal/mol
Barrier: 108.7 ± 0.7 kcal/mol

---

Reactant: CN(C)CC#N.CP(C)C
Product: CN(C)CC(=N)CP(C)C
Reaction energy: -5.7 ± 0.7 kcal/mol
Barrier: 94.8 ± 0.8 kcal/mol

Reactant: CN(C)CC#N.CP(C)C
Product: C.CN(C)C(C#N)P(C)C
Reaction energy: -2.0 ± 0.7 kcal/mol
Barrier: 94.8 ± 0.7 kcal/mol

---

Reactant: C=CO.CC#N
Product: CC(=N)CC=O
Reaction energy: -13.0 ± 0.4 kcal/mol
Barrier: 24.4 ± 0.4 kcal/mol

Reactant: C=CO.CC#N
Product: C=C=NC(C)O
Reaction energy: 5.3 ± 0.4 kcal/mol
Barrier: 41.9 ± 0.4 kcal/mol

Reactant: C=CO.CC#N
Product: C/C=N/CC=O
Reaction energy: -5.0 ± 0.4 kcal/mol
Barrier: 46.7 ± 0.4 kcal/mol

Reactant: C=CO.CC#N
Product: C=C=NCCO
Reaction energy: 11.3 ± 0.4 kcal/mol
Barrier: 55.2 ± 0.5 kcal/mol

---

Reactant: C=CO.CSCC#N
Product: CSCC(=N)CC=O
Reaction energy: -16.5 ± 0.6 kcal/mol
Barrier: 22.6 ± 0.6 kcal/mol

Reactant: C=CO.CSCC#N
Product: CSC=C=NCCO
Reaction energy: 7.4 ± 0.6 kcal/mol
Barrier: 50.0 ± 0.6 kcal/mol

Reactant: C=CO.CSCC#N
Product: C=COC(=N)CSC
Reaction energy: -10.4 ± 0.6 kcal/mol
Barrier: 51.1 ± 0.6 kcal/mol

Reactant: C=CO.CSCC#N
Product: CSCC1=NC(O)C1
Reaction energy: -3.2 ± 0.6 kcal/mol
Barrier: 64.6 ± 0.6 kcal/mol

---

Reactant: C=CO.N#CCC(F)(F)F
Product: N=C(CC=O)CC(F)(F)F
Reaction energy: -17.3 ± 0.7 kcal/mol
Barrier: 23.0 ± 0.7 kcal/mol

Reactant: C=CO.N#CCC(F)(F)F
Product: CC(O)N=C=CC(F)(F)F
Reaction energy: 1.7 ± 0.7 kcal/mol
Barrier: 36.3 ± 0.7 kcal/mol

Reactant: C=CO.N#CCC(F)(F)F
Product: OCCN=C=CC(F)(F)F
Reaction energy: 7.4 ± 0.7 kcal/mol
Barrier: 50.7 ± 0.7 kcal/mol

---

Reactant: C=CO.N#CCCF
Product: N=C(CC=O)CCF
Reaction energy: -14.4 ± 0.6 kcal/mol
Barrier: 24.2 ± 0.6 kcal/mol